Substituent effects on [R]CC(=O)O with phosphine, calculated (gas phase, electronic energies; reactants and products apart; closed-shell steps only; lowest routes found; from a machine-learned potential, ±1.9 kJ/mol)

R = dimethylphosphino: CP(C)CC(=O)O.P → CP(C)CC(=O)P.O

| R | barrier (kJ/mol) | reaction energy (kJ/mol) |
|---|---|---|
| mercapto | 268 | 37 |
| dimethylphosphino | 269 | 42 |
| ethyl | 272 | 47 |
| H | 273 | 48 |
| methoxymethyl | 273 | 50 |
| fluoromethyl | 276 | 48 |
| hydroxy | 278 | 42 |
| fluoro | 282 | 36 |